Calculated relative energies of isomers, kJ/mol (gas phase, no zero-point energy; best shapes found; from a machine-learned potential)

isomer,energy
ClBC1CCCO1,0
Cl[BH-]1C=[O+]CCC1,59 ± 2
C=CC[BH-](Cl)C=[OH+],94 ± 2

isomer,energy
O=C=NC(CCC(=O)O)c1ccc(F)cc1,0
O=C(O)C[C@H]1C(=O)N[C@H]1c1ccc(F)cc1,17 ± 5
O=C(O)C[C@H]1C(O)=N[C@H]1c1ccc(F)cc1,83 ± 5